Calculated reactions, lowest barriers found (gas phase, no zero-point energy; reactants and products apart; from a machine-learned potential, ±0.8 kcal/mol)

product, reaction energy, barrier (kcal/mol)

Clc1ccc[nH]1.c1c[nH]cn1
Cl[C@@]12C=C[C@@H](N1)[C@H]1N=CN[C@H]12	8.2	33.4
ClC1=CC[C@@H]([C@@H]2C=NC=N2)N1	12.1	46.1
ClC1=NC=C[C@@H]1[C@H]1CNC=N1	8.3	47.3
Cl[C@@H]1NC=C[C@H]1[C@H]1C=NC=N1	9.3	49.4
Cl[C@@H]1NC=C[C@H]1[C@@H]1C=NC=N1	9.3	50.1
Cl[C@@]1([C@@H]2C=NC=N2)CC=CN1	9.4	50.7
CC#CCC(=O)SCC(C)=O
CC1=C=CC(=O)SCC1(C)O	2.2	45.6
CC#C/C=C1\OC(C)(O)CS1	6.0	46.6
CC#CC=C=O.CC(=O)CS	33.0	64.9
CC(=O)/C(C)=C1\CSC(=O)C1	-31.3	69.2
C=C(O)CSC(=O)CC#CC	10.8	71.0
CC(=O)CSC1C=C=C(C)O1	45.2	78.1
C=C=C=C.CC(=O)CSC=O	40.3	90.5
CC(=O)CCSC(=O)CC=O
CC1=CCSC(O)(CC=O)O1	13.1	49.6
C=CC(C)=O.O=CCC(O)=S	28.5	49.7
CC(=O)CCS.O=C=CC=O	27.8	65.2
C=C(O)CCSC(=O)CC=O	12.1	69.7
C=CC(C)=O.O=CCC(=O)S	26.5	71.0
C.O=C=CCSC(=O)CC=O	28.1	90.1
CC(=O)CC(C=O)SC(C)=O	-2.2	94.4
C=Cc1ccc[nH]1.[SiH4]
C/C=C1/NC=CC1[SiH3]	-8.1	36.0
C=CC1([SiH3])C=CCN1	5.8	42.4
C=C[C@@H]1C=C[C@@H]([SiH3])N1	6.8	43.3
[SiH3]C/C=C1/CC=CN1	-7.5	59.3